[R]C=COCC(=C)Br ([3,3] sigmatropic shift): computed barriers against R (gas phase, no zero-point energy; lowest routes found; ±0.03 eV)

R = vinyl: C=C/C=C/OCC(=C)Br → C=CC(C=O)CC(=C)Br

barrier, reaction energy (eV)
hydroxy: 1.12, -1.02
dimethylamino: 1.12, -0.76
phenyl: 1.30, -0.76
ethyl: 1.32, -0.78
H: 1.36, -0.80
vinyl: 1.46, -0.50